Calculated reactions, lowest barriers found (gas phase, electronic energies; reactants and products apart; closed-shell steps only; machine-learned potential)

CC(=O)/C=C/C(=O)O.O=[O+][O-]

| product | barrier (kcal/mol) | reaction energy (kcal/mol) |
|---|---|---|
| CC(=O)[C@H]1OOO[C@@H]1C(=O)O | 3.4 ± 0.5 | -49.5 ± 0.4 |
| O=C(O)/C=C/C(=O)COOO | 29.0 ± 2.1 | -38.7 ± 0.4 |


C=C1CCC[C@H]2C[C@@H](F)[C@@H]12

| product | barrier (kcal/mol) | reaction energy (kcal/mol) |
|---|---|---|
| C/C1=C\C(F)C/C=C/CC1 | 63.1 ± 0.7 | +21.2 ± 0.7 |
| C=C1CCC[C@H]2C=C[C@@H]12.F | 65.2 ± 0.7 | +20.0 ± 0.7 |
| C/C1=C\C(F)/C=C/CCC1 | 77.7 ± 0.7 | +42.7 ± 0.7 |
| F[C@H]1CC2=C[C@@H](CCC2)C1 | 82.6 ± 2.1 | +25.1 ± 0.7 |
| C=C1CCCC(=C)C1CF | 92.3 ± 0.7 | -3.0 ± 0.7 |
| C#C[C@H]1[C@@H](CCC)C[C@H]1F | 118.3 ± 0.7 | +31.8 ± 0.7 |


CC(=O)/C=C/Oc1ccccc1.CCO

| product | barrier (kcal/mol) | reaction energy (kcal/mol) |
|---|---|---|
| C/C(O)=C/C(CCO)Oc1ccccc1 | 51.3 ± 0.6 | -13.0 ± 0.6 |